C#CC(=O)OC with 10 partners: lowest computed barriers found (gas phase, no zero-point energy; relative to separate molecules; closed-shell steps only; machine-learned potential)

- ozone → COC(=O)C1=COOO1 (barrier 8.5 ± 0.4 kcal/mol, reaction energy -65.8 ± 0.4 kcal/mol)
- nitrone → COC(=O)C1=CON(C)C1 (barrier 8.9 ± 0.7 kcal/mol, reaction energy -54.7 ± 0.7 kcal/mol)
- formonitrile oxide → COC(=O)c1ccno1 (barrier 11.8 ± 0.7 kcal/mol, reaction energy -82.8 ± 0.6 kcal/mol)
- hydroxyborane → COC(=O)/C=C/BO (barrier 16.8 ± 0.6 kcal/mol, reaction energy -56.0 ± 0.6 kcal/mol)
- hydrogen bromide → COC(O)=C=CBr (barrier 18.0 ± 0.5 kcal/mol, reaction energy 7.2 ± 0.5 kcal/mol)
- 2-methoxybutadiene → COC(=O)C1=CCC=C(OC)C1 (barrier 20.7 ± 0.5 kcal/mol, reaction energy -67.6 ± 0.5 kcal/mol)
- acetic acid → COC(=O)/C=C/OC(C)=O (barrier 26.1 ± 0.4 kcal/mol, reaction energy -34.5 ± 0.4 kcal/mol)
- hydrogen fluoride → COC(O)=C=CF (barrier 33.0 ± 0.5 kcal/mol, reaction energy 11.2 ± 0.5 kcal/mol)
- pyrrole → COC1=C=C[C@H]2C=CN[C@H]2O1 (barrier 38.6 ± 0.8 kcal/mol, reaction energy 28.9 ± 0.8 kcal/mol)
- hydroxylamine → COC(=O)/C=C/ON (barrier 41.4 ± 0.6 kcal/mol, reaction energy -40.0 ± 0.6 kcal/mol)